Easiest reactions found, calculated (gas phase, no zero-point energy; relative to separate molecules; machine-learned potential, ±4 kJ/mol)

reaction, reaction energy, barrier (kJ/mol)
C=CNCCF.NC(=S)C(=O)F >> NC(=S)C(O)(F)C/C=N\CCF  -59  134
C=CNCCF.NC(=S)C(=O)F >> NC(SC/C=N\CCF)C(=O)F  -19  146
C=CNCCF.NC(=S)C(=O)F >> NC(=S)C(F)OC/C=N/CCF  6  191